Calculated reactions and barriers (gas phase, no zero-point energy; products apart; closed-shell steps only; machine-learned potential)

reactant: COC[C@H]1[O:1][C@@H:2]1[CH3:3]
product: COCC([OH:1])[CH:2]=[CH2:3]
bonds: broken O1–C2, C3–H4; formed O1–H4
barrier: 257 ± 1 kJ/mol
reaction energy: -41 ± 1 kJ/mol

reactant: CO[CH2:1][C@@H:2]1[C@@H](C)[O:3]1
product: CO/[CH:1]=[CH:2]/C(C)[OH:3]
bonds: broken C1–H4, C2–O3; formed O3–H4
barrier: 265 ± 1 kJ/mol
reaction energy: -62 ± 1 kJ/mol

---

reactant: CC(C)(C)[C@@:4]1([NH2:5])[C@@H:1](C)[C@@H:2]1[NH2:3]
product: CC(C)(C)[C:4](/[CH:2]=[CH:1]/C)=[NH:5].[NH3:3]
bonds: broken C1–C4, C2–N3, N5–H6; formed N3–H6
barrier: 222 ± 3 kJ/mol
reaction energy: -14 ± 3 kJ/mol

---

reactant: Nc1ccc(C2=N[CH2:2][CH2:3][O:1]2)cc1
product: Nc1ccc(C(/N=[CH:2]\[CH3:3])=[O:1])cc1
bonds: broken O1–C3, C2–H4; formed C3–H4
barrier: 287 ± 4 kJ/mol
reaction energy: 2 ± 4 kJ/mol

---

reactant: O=[C:1]1C=C2CC2=C[NH:2]1
product: O=[C:1]=CC1=C(C=[NH:2])C1
bonds: broken C1–N2
barrier: 139 ± 2 kJ/mol
reaction energy: 110 ± 2 kJ/mol

reactant: O=C1[CH:1]=C2CC2=C[NH:2]1
product: O=C1[CH2:1]C2=C(C=[N:2]1)C2
bonds: broken N2–H3; formed C1–H3
barrier: 302 ± 2 kJ/mol
reaction energy: 96 ± 2 kJ/mol

reactant: O=C1C=[C:1]2[C:2](=CN1)[CH2:3]2
product: O=C1C=[CH:1][CH:3]=[C:2]=CN1
bonds: broken C1–C2, C3–H4; formed C1–H4
barrier: 330 ± 3 kJ/mol
reaction energy: -11 ± 2 kJ/mol

---

reactant: C1C[N:2]=[C:1](C[OH:3])O1
product: C1C[NH:2][C:1]2(C[O:3]2)O1
bonds: broken O3–H4; formed C1–O3, N2–H4
barrier: 187 ± 2 kJ/mol
reaction energy: 102 ± 2 kJ/mol

reactant: C1C[O:1][C:2]([CH2:3][OH:4])=N1
product: C(C[OH:1])[N+]#[C-:2].[CH2:3]=[O:4]
bonds: broken O1–C2, C2–C3, O4–H5; formed O1–H5
barrier: 258 ± 2 kJ/mol
reaction energy: 178 ± 2 kJ/mol

reactant: OCC1=N[CH2:2][CH2:3][O:1]1
product: OCC(/N=[CH:2]\[CH3:3])=[O:1]
bonds: broken O1–C3, C2–H4; formed C3–H4
barrier: 279 ± 2 kJ/mol
reaction energy: 1 ± 2 kJ/mol

---

reactant: COCC([S:3][CH2:2]N=[CH2:1])=[CH2:4]
product: COCC(=[S:3])[CH2:4][CH2:1]N=[CH2:2]
bonds: broken C2–S3; formed C1–C4
barrier: 81 ± 3 kJ/mol
reaction energy: -23 ± 3 kJ/mol

reactant: C=NCSC(=[CH2:1])[CH2:2][O:3][CH3:4]
product: C=NCSC([CH3:1])=[CH2:2].[O:3]=[CH2:4]
bonds: broken C2–O3, C4–H5; formed C1–H5
barrier: 212 ± 3 kJ/mol
reaction energy: 32 ± 3 kJ/mol

---

reactant: CCOC[C:1]#C[N:2](C)[O:3][CH:4]=O
product: CCOC[CH:1]=C=[N:2]C.O=[C:4]=[O:3]
bonds: broken N2–O3, C4–H5; formed C1–H5
barrier: 113 ± 3 kJ/mol
reaction energy: -295 ± 3 kJ/mol

reactant: CCOC[C:1]#C[N:2](C)[O:3]C=[O:4]
product: CCOC[C:1](=C=[N:2]C)[O:4]C=[O:3]
bonds: broken N2–O3; formed C1–O4
barrier: 119 ± 3 kJ/mol
reaction energy: -183 ± 3 kJ/mol

reactant: CCOCC#C[N:1]([CH3:2])[O:3]C=[O:4]
product: C(=[O:3])[OH:4].CCOCC#C[N:1]=[CH2:2]
bonds: broken N1–O3, C2–H5; formed O4–H5
barrier: 165 ± 3 kJ/mol
reaction energy: -103 ± 3 kJ/mol

reactant: CCOC[C:1]#[C:2][N:3](C)[O:4]C=[O:5]
product: CCOC[C:1]1=[C:2]([O:5]C=[O:4])[N:3]1C
bonds: broken N3–O4; formed C1–N3, C2–O5
barrier: 182 ± 9 kJ/mol
reaction energy: 8 ± 3 kJ/mol

---

reactant: N/[CH:3]=C1/C(=O)C[N:2]([CH3:1])[S:4]1
product: N[CH2:3]C(C(=O)C[N:2]=[CH2:1])=[S:4]
bonds: broken C1–H5, N2–S4; formed C3–H5
barrier: 239 ± 3 kJ/mol
reaction energy: 66 ± 3 kJ/mol

reactant: CN1[CH2:1]C(=O)/[C:2](=C/N)[S:3]1
product: C/[N+](=[CH:1]/C(=O)/[CH:2]=C/N)[S-:3]
bonds: broken C1–H4, C2–S3; formed C2–H4
barrier: 325 ± 3 kJ/mol
reaction energy: 70 ± 3 kJ/mol

reactant: CN1CC(=[O:1])/C(=C/[NH2:2])S1
product: CN1CC([OH:1])=C(C=[NH:2])S1
bonds: broken N2–H3; formed O1–H3
barrier: 343 ± 3 kJ/mol
reaction energy: 45 ± 3 kJ/mol

---

reactant: Cl[CH:3]([S:2]C#[CH:1])[SH:4]
product: C(=[CH2:1])=[S:2].Cl[CH:3]=[S:4]
bonds: broken S2–C3, S4–H5; formed C1–H5
barrier: 115 ± 2 kJ/mol
reaction energy: 8 ± 2 kJ/mol

reactant: C#CS[CH:1]([SH:2])[Cl:3]
product: C#CS[CH:1]=[S:2].[ClH:3]
bonds: broken C1–Cl3, S2–H4; formed Cl3–H4
barrier: 145 ± 2 kJ/mol
reaction energy: 33 ± 2 kJ/mol

reactant: C#C[S:1][CH:2](Cl)[SH:3]
product: C#C[SH:1].Cl[CH:2]=[S:3]
bonds: broken S1–C2, S3–H4; formed S1–H4
barrier: 204 ± 2 kJ/mol
reaction energy: 74 ± 2 kJ/mol

reactant: ClC(S[C:2]#[CH:1])[SH:3]
product: ClC1S[C:2](=[CH2:1])[S:3]1
bonds: broken S3–H4; formed C1–H4, C2–S3
barrier: 263 ± 2 kJ/mol
reaction energy: -109 ± 2 kJ/mol

---

reactant: C=C1C[NH:1][CH:2](SC(=O)Br)[NH:3]1
product: C=C(C/[N:1]=[CH:2]/SC(=O)Br)[NH2:3]
bonds: broken N1–H4, C2–N3; formed N3–H4
barrier: 284 ± 9 kJ/mol
reaction energy: 36 ± 3 kJ/mol

reactant: C=C1C[NH:1][CH:2](SC(=O)Br)[NH:3]1
product: C=C(C/[N:1]=[CH:2]\SC(=O)Br)[NH2:3]
bonds: broken N1–H4, C2–N3; formed N3–H4
barrier: 300 ± 9 kJ/mol
reaction energy: 36 ± 3 kJ/mol

---

reactant: CCC[O:1][C:2](CC)(C(=O)Cl)[OH:3]
product: CCC[OH:1].CC[C:2](C(=O)Cl)=[O:3]
bonds: broken O1–C2, O3–H4; formed O1–H4
barrier: 199 ± 3 kJ/mol
reaction energy: 66 ± 3 kJ/mol

reactant: CCCOC(CC)([OH:1])[C:2](Cl)=[O:3]
product: CCCO[C@]1(CC)[O:1][C@@:2]1(Cl)[OH:3]
bonds: broken O1–H4; formed O1–C2, O3–H4
barrier: 243 ± 3 kJ/mol
reaction energy: 115 ± 3 kJ/mol

reactant: CCCO[C:1](C(=O)Cl)([OH:2])[CH2:3]C
product: CCCO/[C:1](C(=O)Cl)=[CH:3]/C.[OH2:2]
bonds: broken C1–O2, C3–H4; formed O2–H4
barrier: 315 ± 3 kJ/mol
reaction energy: 82 ± 3 kJ/mol

reactant: CCCO[C:1](C(=O)Cl)([OH:2])[CH2:3]C
product: CCCO[C:1](C(=O)Cl)=[O:2].C[CH3:3]
bonds: broken C1–C3, O2–H4; formed C3–H4
barrier: 371 ± 3 kJ/mol
reaction energy: 33 ± 3 kJ/mol

---

reactant: FC1=N[O:1][CH2:2]C=C1
product: F/C(=C/C=[CH2:2])N=[O:1]
bonds: broken O1–C2
barrier: 145 ± 2 kJ/mol
reaction energy: 89 ± 2 kJ/mol

reactant: FC1=[N:1]O[CH2:2]C=C1
product: FC1=CC=[CH:2]O[NH:1]1
bonds: broken C2–H3; formed N1–H3
barrier: 208 ± 2 kJ/mol
reaction energy: 41 ± 2 kJ/mol

reactant: FC1=NO[CH2:1][CH:2]=[CH:3]1
product: FC1=NO[C@H:1]2[CH2:2][C@@H:3]12
bonds: broken C1–H4; formed C1–C3, C2–H4
barrier: 266 ± 2 kJ/mol
reaction energy: 37 ± 2 kJ/mol

reactant: FC1=[N:1][O:2][CH2:3]C=[CH:4]1
product: FC1=[N:1][CH:4]1/C=[CH:3]\[OH:2]
bonds: broken N1–O2, C3–H5; formed N1–C4, O2–H5
barrier: 329 ± 9 kJ/mol
reaction energy: 17 ± 2 kJ/mol